Isomers, calculated energies in kcal/mol (gas phase, electronic energies; best shapes found; from a machine-learned potential, ±0.5 kcal/mol)

| isomer | energy |
|---|---|
| COC/[NH+]=C1\CCO1 | 0.0 |
| C/[O+]=C\N=C/CCO | 3.5 |
| COC[N+]#CCCO | 9.5 |
| C[OH+]CN=C=CCO | 35.4 |
| C=C=NC[O+](C)CO | 42.5 |

---

| isomer | energy |
|---|---|
| C=C(CC=O)CCC=O | 0.0 |
| C=COCC(=C)CC=O | 16.5 |
| C=CO/C=C1\CCOC1 | 19.4 |
| C=COCC1=CCOC1 | 19.6 |
| C=COC=C1CC(O)C1 | 31.5 |
| C=C([CH-]/[O+]=C\C)CC=O | 53.8 |

---

| isomer | energy |
|---|---|
| CC(=O)OCC(C)Cl | 0.0 |
| C[C@]1(O)C[C@@H](Cl)CO1 | 9.0 |
| CC(=O)CC(Cl)CO | 11.1 |

---

| isomer | energy |
|---|---|
| C=C(CN)C(C)=N | 0.0 |
| C=C(N)C(=C)CN | 4.8 |
| CC1=C(CN)CN1 | 20.7 |